Addition: 15 computed examples (electronic energies, gas phase; relative to separate molecules; closed-shell steps only)

barrier, reaction energy in kcal/mol
COC(S)=C=S.O=C=CS>>COC(=S)C(=S)C(=O)CS  15.5 ± 0.7  -48.2 ± 0.7
CCC(=N)S.N/C(F)=C\[SiH3]>>CC[C@H](S)N[C@](N)(F)C=[SiH2]  41.1 ± 0.7  6.0 ± 0.7
C=CC(S)CS.C=CS/C=C/F>>F/C=C/SCCC/C=C(/S)CS  36.5 ± 0.8  -26.0 ± 0.8
CC(C)(N)OP.CSC(=S)S>>CSC(S)(S)CC(C)(N)OP  79.9 ± 0.8  -0.9 ± 0.8
CC(C)=NC#N.OCC(F)(S)S>>CC(C)N(C#N)SC(F)(S)CO  85.4 ± 0.8  -3.0 ± 0.8
CCN1C=CC1.O/C=N/C1CS1>>CCN1CC(N(C=O)C2CS2)C1  34.7 ± 0.8  -32.3 ± 0.8
CCC(=N)CBr.CCC1C=C1N>>CC[C@H]1C(=N)[C@@H]1[C@](N)(CC)CBr  22.4 ± 0.8  -34.5 ± 0.8
C/C(C#N)=N\O.C=C(N)P(C)C>>C/C(=N\O)C(=N)CC(=N)P(C)C  32.1 ± 0.8  -14.8 ± 0.8
Cl/C=C1/C[SiH2]1.[C-]#[N+]/C=C/C>>C/C=[C-]/[N+]#C[C@H](Cl)[C@@H]1C[SiH2]1  40.0 ± 0.7  11.2 ± 0.7
C1=NN[SiH2]C1.CC/C(Cl)=N\Br>>CCC(Cl)(NBr)N1C=C[SiH2]N1  36.7 ± 0.8  -6.6 ± 0.8
C=C(C)C(=S)S.C[C@H]1O[C@@]1(F)Cl>>CC(C)=C(S)SC[C@H]1O[C@@]1(F)Cl  56.6 ± 2.2  -14.6 ± 0.8
C#CNCN=S.C[C@H](N)[C@H](C)O>>C[C@H](N)[C@@H](O)CC[C]NCN=S  63.5 ± 2.2  -3.0 ± 2.2
OC/N=C(/F)Br.PC(S)/C=C/Br>>O/C=N/[C@](F)(Br)[C@@H](Br)C[C@@H](P)S  31.0 ± 0.9  -38.9 ± 0.8
C=C(O)NCl.CN1NC=C1Cl>>CN1N[C@H](CC(=O)NCl)[C@H]1Cl  23.2 ± 0.8  -51.5 ± 0.8
C=C(C#N)SC.SC#CCS>>C=C(SC)C(=N)SCC#CS  47.5 ± 0.8  -13.2 ± 0.8